Calculated reactions, lowest barriers found (gas phase, no zero-point energy; reactants and products apart; closed-shell steps only)

Start: C1=C2OCC(CC1)O2

| product | barrier (kcal/mol) | reaction energy (kcal/mol) |
|---|---|---|
| C=CCOC(=O)C=C | 30.1 ± 0.3 | -33.9 ± 0.3 |

Start: OCC1CCNCO1

| product | barrier (kcal/mol) | reaction energy (kcal/mol) |
|---|---|---|
| C=NCCC(O)CO | 60.3 ± 0.6 | +10.9 ± 0.6 |
| O/C=C/CCNCO | 75.4 ± 0.6 | +13.2 ± 0.6 |
| O/C=C\CCNCO | 76.0 ± 0.6 | +13.7 ± 0.6 |
| C=C1CCNCO1.O | 77.0 ± 0.6 | +13.9 ± 0.6 |
| C=CC(CO)OCN | 80.8 ± 0.6 | +15.9 ± 0.6 |
| O=CC1CCNCO1.[H][H] | 99.2 ± 0.6 | +30.9 ± 0.6 |
| C=NCOC(C)CO | 110.7 ± 0.6 | +17.5 ± 0.6 |
| C1CNCOC1.C=O | 116.2 ± 0.6 | +23.4 ± 0.6 |
| C[C@@H]1NCO[C@@H]1CO | 118.5 ± 0.6 | +2.9 ± 0.6 |

Start: C=C(N)[C@@H]1OC[C@@]1(C)N

| product | barrier (kcal/mol) | reaction energy (kcal/mol) |
|---|---|---|
| CC(=N)CO/C=C(/C)N | 53.1 ± 0.6 | -5.9 ± 0.6 |
| C[C@@](N)(CO)[C@@H]1CC1=N | 55.1 ± 0.6 | +11.8 ± 0.6 |
| C=C(N)/C=C(\C)N.C=O | 60.6 ± 2.1 | +9.0 ± 0.6 |
| CC(=N)[C@@H]1OC[C@@]1(C)N | 64.1 ± 0.6 | -3.6 ± 0.6 |
| C=C(N)[C@@H]1O[CH-][C@@]1(C)[NH3+] | 76.6 ± 0.7 | +75.3 ± 0.6 |
| C=C(N)COCC(C)=N | 86.0 ± 0.7 | -3.6 ± 0.6 |

Start: CCNC#CF.CN1SCC1O

| product | barrier (kcal/mol) | reaction energy (kcal/mol) |
|---|---|---|
| CCN=C=CF.CNSCC=O | 7.8 ± 0.8 | -30.6 ± 0.8 |

Start: CC1=NC12OC=NO2

| product | barrier (kcal/mol) | reaction energy (kcal/mol) |
|---|---|---|
| CC1=NC1=O.N=C=O | 42.8 ± 0.6 | -35.4 ± 0.6 |
| CC1=NC12O[C]NO2 | 66.2 ± 0.6 | +31.7 ± 0.6 |
| C=C1N=C1O/C=N\O | 72.9 ± 0.6 | +31.4 ± 0.6 |

Start: C#CC(=C)C=O.CCC#CNC

| product | barrier (kcal/mol) | reaction energy (kcal/mol) |
|---|---|---|
| C=C(C=O)C(=C)C(=C=NC)CC | 27.4 ± 0.8 | -56.3 ± 0.8 |